Loss of ammonia, calculated barrier and reaction energy (gas phase, no zero-point energy; products apart; closed-shell steps only)

barrier, reaction energy in kJ/mol
C[C@@H]1NC[C@@H]([C@H](C)N)N1>>C=C[C@@H]1CN[C@@H](C)N1.N  318 ± 3  80 ± 3
C[C@@H](N)[C@H]1CC[C@@H]1Br>>C=C[C@H]1CC[C@@H]1Br.N  307 ± 2  73 ± 2
C=CP1CCSC1(N)CC>>C=CP1CCS/C1=C\C.N  311 ± 3  37 ± 3
C=CC(=N)C(N)(NC)C(=C)C>>C=CC(=N)/C(=N/C)C(=C)C.N  260 ± 3  41 ± 3
CCC(N)(SCN)C(C)(C)N>>C=C(C)C(N)(CC)SCN.N  322 ± 3  76 ± 3
CCN(N)CNC>>CC/N=C/NC.N  278 ± 9  -89 ± 2